Easiest reactions found, calculated (gas phase, electronic energies; reactants and products apart; ±0.7 kcal/mol)

Reactions of O=C(Cl)CCC(=O)C(F)F
* Cl.O=C=CCC(=O)C(F)F, ΔE = +30 kcal/mol; barrier 48 kcal/mol
* OC1(C(F)F)CC=C(Cl)O1, ΔE = +13 kcal/mol; barrier 51 kcal/mol
* OC1(Cl)CC=C(C(F)F)O1, ΔE = +11 kcal/mol; barrier 53 kcal/mol
* OC1(Cl)CCC(=C(F)F)O1, ΔE = +18 kcal/mol; barrier 64 kcal/mol
* O=C(Cl)C/C=C(\O)C(F)F, ΔE = +7 kcal/mol; barrier 74 kcal/mol
* O=C(C/C=C(\O)Cl)C(F)F, ΔE = +19 kcal/mol; barrier 80 kcal/mol

Reactions of CC(C)C(=O)CCC(=O)C(F)(F)F
* CC(C)C1(O)CC=C(C(F)(F)F)O1, ΔE = +4 kcal/mol; barrier 40 kcal/mol
* CC(C)C1=CCC(O)(C(F)(F)F)O1, ΔE = +1 kcal/mol; barrier 45 kcal/mol
* CC(C)=C1CCC(O)(C(F)(F)F)O1, ΔE = 0 kcal/mol; barrier 46 kcal/mol
* CCC.O=C=CCC(=O)C(F)(F)F, ΔE = +33 kcal/mol; barrier 89 kcal/mol
* CC(C)C(=O)CC=C=O.FC(F)F, ΔE = +26 kcal/mol; barrier 95 kcal/mol

Reactions of C#CC1CC1.C=CO
* C=C(CC=O)C1CC1, ΔE = -45 kcal/mol; barrier 26 kcal/mol
* C=COC(=C)C1CC1, ΔE = -30 kcal/mol; barrier 49 kcal/mol
* C=CO/C=C/C1CC1, ΔE = -27 kcal/mol; barrier 58 kcal/mol
* CC(O)C#CC1CC1, ΔE = -24 kcal/mol; barrier 70 kcal/mol
* [OH2+][CH-]CC#CC1CC1, ΔE = +57 kcal/mol; barrier 77 kcal/mol

Reactions of C#CS.C=[N+]=[N-]
* SC1=CCN=N1, ΔE = -56 kcal/mol; barrier 12 kcal/mol
* SC1=CN=NC1, ΔE = -56 kcal/mol; barrier 15 kcal/mol
* C=[N+]([NH-])C=C=S, ΔE = -6 kcal/mol; barrier 28 kcal/mol
* C=NN1C=C1S, ΔE = +13 kcal/mol; barrier 34 kcal/mol